Isomers, calculated energies in kJ/mol (gas phase, no zero-point energy; best shapes found; ±2 kJ/mol)

C/C(CN)=N\CC=C=O  0
C=NC(C)(C=C=O)CN  13
C=CO/C=N\C(=C)CN  55
C#COC/N=C(\C)CN  165

---

B=C/C=N/C  0
CN1[C@@H]2B[C@@H]21  46
BC1[C]N1C  131

---

C/C=C(\C)N=C=N  0
C[C@@H]1N[C@@]1(C)C#N  10
CC1=NC(=N)C1C  24
C=C1C(=N)NC1C  39
C[C@@H]1[C@H](C)N1C#N  40
C[C@@H]1N2C(=N)[C@@]12C  145

---

C=C1OC=NCC1=C=N  0
C=C=C=C(N)/C=N\C=O  67
C=C1OC=NC2C(N)=C12  122
CC1=C2C(=N)C2N=CO1  135

---

C=NC(C)(N)F  0
C/N=C(/N)CF  17
CNCC(=N)F  17
CN1CC1(N)F  89

---

CC1CB(O)SSN1  0
CNC1CB(O)SS1  1
C/C=N\SSB(C)O  40
C=CCB(O)SSN  53